Isomers, calculated energies in kcal/mol (gas phase, no zero-point energy; best shapes found; machine-learned potential, ±0.5 kcal/mol)

CS(=O)C1CCC(=O)N1 < CS(=O)/C=C\CC(N)=O < [CH2-][S+](O)C1CCC(=O)N1 < C[S+](O)[C-]1CCC(=O)N1
0, 12, 27, 31

S[C@]12CNC[C@H]1S2 < S=C1CNCC1S < SC1=C(S)CNC1 < S[C@H]1CN2C[C@@]12S
0, 1, 2, 33

COC(CO)C(=O)O < C=C(OC)C(O)(O)O < COC(CO)=C(O)O < COC1(C(O)O)CO1
0, 10, 24, 31

CCC(=O)NC(C)C < CO/C(C)=N\C(C)C < C=C(NC(C)C)OC
0, 28, 35